[R]C1CN1 with hydrogen sulfide: calculated barriers against R (gas phase, no zero-point energy; relative to separate molecules; lowest routes found; ±0.019 eV)

R = dimethylphosphino: CP(C)C1CN1.S → CP(C)C(S)CN

| R | barrier (eV) | reaction energy (eV) |
|---|---|---|
| dimethylphosphino | 1.85 | -1.38 |
| methoxy | 1.20 | -1.43 |
| difluoromethyl | 2.19 | -1.37 |
| H | 2.01 | -1.45 |
| fluoromethyl | 2.02 | -1.39 |